Loss of hydrogen cyanide, calculated (electronic energies, gas phase; products apart; closed-shell steps only; machine-learned potential, ±3 kJ/mol)

(barrier, reaction energy; kJ/mol)
C=C=C=CN=C | C#CC=C.C#N | 174 | -19
C=NC1([SiH2]S)C=C1C | C#N.CC1C=C1[SiH2]S | 174 | +10
C#CC(F)(N=C)OCS | C#N.C=C=C(F)OCS | 184 | +32
CO/C(=C/OC#N)CN(C)C | C#N.CO/C(C=O)=C/N(C)C | 188 | -6
C=NC(C)(CC=O)C(=O)C=N | C#N.C/C(CC=O)=C(/O)C=N | 193 | +19
C=NC1(OO)C=CCC1 | C#N.OOC1=CCCC1 | 194 | +25
C=NC1(O)C=C1C(=O)O | C#N.O=C(O)C1=C(O)C1 | 195 | +16
C=NC1(O)C=C1C(=O)O | C#N.O=C(O)C1C=C1O | 205 | +16
CC(C)C(Cl)CCCC#N | C#N.C=CCC(Cl)C(C)C | 426 | +131
N#CCCCCl | C#N.C=CCCl | 442 | +135